Calculated barriers (gas phase, electronic energies; relative to separate molecules; closed-shell steps only)

Start: C=CN(C)C.OOCC1CC1

| product | barrier (kcal/mol) | kind |
|---|---|---|
| CN(C)C1CO1.OCC1CC1 | 25.9 ± 0.8 |  |
| CN(C)CCOOCC1CC1 | 63.9 ± 0.8 | addition |

Start: C=CCNNC.COCCON

| product | barrier (kcal/mol) | kind |
|---|---|---|
| CNNCCCNOCCOC | 59.9 ± 0.8 | addition |

Start: C=C(C)COO.O=CO

| product | barrier (kcal/mol) | kind |
|---|---|---|
| CC(C)(COO)OC=O | 31.2 ± 0.4 | addition |
| C=C(C)COOC(O)O | 37.4 ± 0.4 | addition |
| C/C(=C/OO)CC(O)O | 40.6 ± 0.4 | addition |
| CC(COO)COC=O | 41.4 ± 0.4 | addition |
| C/C(=C\OO)CC(O)O | 41.9 ± 0.4 | addition |
| C=C(C)COOC=O.O | 42.3 ± 0.4 |  |

Start: CC(=O)[C@@]1(Br)CC[C@@H](C)C1

| product | barrier (kcal/mol) | kind |
|---|---|---|
| Br.CC(=O)C1=CCC(C)C1 | 46.6 ± 0.7 | loss of hydrogen bromide |
| Br.CC(=O)C1=CC(C)CC1 | 51.2 ± 0.7 | loss of hydrogen bromide |
| C=C(O)[C@@]1(Br)CC[C@@H](C)C1 | 69.9 ± 0.7 | [1,3] hydrogen shift |
| CC1C=C(Br)CC1.CC=O | 79.5 ± 0.7 | loss of acetaldehyde |